Calculated barriers for different R in [R]NC(=S)NOC ([1,3] hydrogen shift) (gas phase, no zero-point energy; lowest routes found; machine-learned potential, ±0.5 kcal/mol)

R = silyl: CONC(=S)N[SiH3] → CO/N=C(/S)N[SiH3]

barrier, kcal/mol
CONC(N)=S → CO/N=C(\N)S: 33.8
CONC(=S)NC(F)F → CO/N=C(/S)NC(F)F: 34.5
CNC(=S)NOC → CN/C(S)=N\OC: 34.9
CONC(=S)N[SiH3] → CO/N=C(/S)N[SiH3]: 35.1
CONC(=S)NOC(C)=O → CO/N=C(/S)NOC(C)=O: 36.1
CONC(=S)NF → CO/N=C(/S)NF: 37.6